Loss of hydrogen chloride: 13 computed examples (gas phase, no zero-point energy; products apart; closed-shell steps only)

(barrier, reaction energy; kJ/mol)
- C[C@H](O)[C@@](N)(O)Cl → CC(O)C(N)=O.Cl: 25 ± 2, -13 ± 2
- CN(N)[C@](O)(Cl)[C@H]1CS1 → CN(N)C(=O)C1CS1.Cl: 37 ± 3, -12 ± 3
- CC/C(=N/OCl)C(C)CC → CC/C(C)=C(/CC)N=O.Cl: 111 ± 9, -64 ± 3
- COC(Cl)(BO)C1=CC1 → COC(BO)=C1C=C1.Cl: 177 ± 3, 89 ± 3
- C[C@H](N)[C@](C)(Cl)CN → C=C(CN)C(C)N.Cl: 199 ± 2, 91 ± 2
- C=C(Cl)S/N=C(/C)Cl → C=C=NSC(=C)Cl.Cl: 202 ± 2, 141 ± 2
- C=C(Cl)PO/C=C(/O)Cl → C=C(Cl)POC=C=O.Cl: 231 ± 3, 82 ± 3
- C[C@H](N)[C@](C)(Cl)CN → CC(C)(C=N)CN.Cl: 235 ± 2, 67 ± 2
- C=C=C1C(=S)CC1Cl → C=C=C1C=CC1=S.Cl: 248 ± 3, 88 ± 2
- C=C1SC[C@](S)(CCCl)[C@@H]1O → C=C[C@@]1(S)CSC(=C)[C@H]1O.Cl: 258 ± 3, 79 ± 3
- C=C(Cl)OC1CC1 → C#COC1CC1.Cl: 262 ± 2, 173 ± 2
- C=C1NNC(Cl)=C1O → C=C1NN=C=C1O.Cl: 303 ± 9, 239 ± 9
- COC(=O)C[Si](C)(C)Cl → COC(=O)C=[Si](C)C.Cl: 308 ± 3, 307 ± 3